Computed reactions and their energies (gas phase, electronic energies; relative to separate molecules; products apart, ions in contact; closed-shell steps only)

reaction, reaction energy (kcal/mol)
CNC1(N=N)NCCN1N>>C[NH2+][C-]1NCCN1N.N#N,+10 ± 1
CCC1(C)C=NC(=O)S1>>CCC(N=C=O)C(C)=S,+10 ± 1
CCC1(C)C=NC(=O)S1>>CC/C(C)=C\N1SC1=O,+45 ± 1
CCC1(C)C=NC(=O)S1>>CC/C(C)=C/N1SC1=O,+45 ± 1
CCC1(C)C=NC(=O)S1>>C/C=C(C)/C=N\C(O)=S,+25 ± 1
CCC1(C)C=NC(=O)S1>>C=C(/C=N\C(O)=S)CC,+28 ± 1
CCC1(C)C=NC(=O)S1>>CC12CCN(C1)C(=O)S2,+4 ± 1
CCC1(C)C=NC(=O)S1>>C=C(/C=N\C(=O)S)CC,+23 ± 1
CCC1(C)C=NC(=O)S1>>CC1(S)C=NC(=O)CC1,+10 ± 1
CCC1(C)C=NC(=O)S1>>C[C@]12CC[C@H]1NC(=O)S2,0 ± 1
F[C@]1(Cl)S[C@@]2(CS)CC[C@@H]1C2>>F[C@@](S)(Cl)[C@@H]1CC=C(CS)C1,+16 ± 1
F[C@]1(Cl)S[C@@]2(CS)CC[C@@H]1C2>>F[C@@](S)(Cl)[C@@H]1CC/C(=C\S)C1,+16 ± 1
F[C@]1(Cl)S[C@@]2(CS)CC[C@@H]1C2>>F.SCC12CCC(=C(Cl)S1)C2,+56 ± 1
F[C@]1(Cl)S[C@@]2(CS)CC[C@@H]1C2>>F[C@@](S)(Cl)[C@H]1C=C(CS)CC1,+14 ± 1
F[C@]1(Cl)S[C@@]2(CS)CC[C@@H]1C2>>C=C1CC[C@H](CS)[C@@](F)(Cl)S1,+15 ± 1
F[C@]1(Cl)S[C@@]2(CS)CC[C@@H]1C2>>CC[C@@H]1C/C(=C/S)S[C@]1(F)Cl,+11 ± 1
F[C@]1(Cl)S[C@@]2(CS)CC[C@@H]1C2>>CC[C@@H]1C/C(=C\S)S[C@]1(F)Cl,+14 ± 1
CCC1(/C=N/C)C=CC1>>C=C/C=C(/C=N/C)CC,-11 ± 1
CCC1(/C=N/C)C=CC1>>C=C/C=C(\C=N\C)CC,-12 ± 1
CCC1(/C=N/C)C=CC1>>CC[C@]12C=C[C@H]1[C@H]2NC,+24 ± 1
CCC1(/C=N/C)C=CC1>>C/N=C/C1=CCC1.C=C,+23 ± 1
CCC1(/C=N/C)C=CC1>>C=N[C@H]1[C@H]2CC[C@@]12CC,+5 ± 1
CCC1(/C=N/C)C=CC1>>CC[C@]12C=C[C@H]1N(C)C2,+15 ± 1
CCC1(/C=N/C)C=CC1>>C=CC/C(=C\N=C)CC,-8 ± 1
CCP1OC(O)C1(C)C>>CC(C)=CO.CCP=O,+21 ± 1
CCP1OC(O)C1(C)C>>CCP(O)C(C)(C)C=O,-11 ± 1
CCP1OC(O)C1(C)C>>CCP=C(C)C.O=CO,+16 ± 1
CCP1OC(O)C1(C)C>>C/C=P/C(C)(C)C(O)O,+16 ± 1
CCP1OC(O)C1(C)C>>CCPC(C)(C)C(=O)O,-12 ± 1
CCP1OC(O)C1(C)C>>CCP(OC=O)C(C)C,-15 ± 1
CCP1CC1(C)C#CBr>>C/C=P/CC(C)=C=CBr,-3 ± 1
CCP1CC1(C)C#CBr>>CCP/C=C(/C)C#CBr,+2 ± 1
OC=C=NCO.SN1COCS1>>OC/N=C/C(O)SN1COCS1,-41 ± 1
OC=C=NCO.SN1COCS1>>OC/N=C1\SN(S)COCC1O,-49 ± 1
NC1=CC(CO)N1>>N=C(N)/C=C/CO,-21 ± 1
NC1=CC(CO)N1>>[NH-]C1=CC(CO)[NH2+]1,+25 ± 1
NC1=CC(CO)N1>>C=O.NC1C=CN1,+28 ± 1
NC1=CC(CO)N1>>N=C1CC(CO)N1,-13 ± 1
NC1=CC(CO)N1>>N=C=CC(N)CO,-2 ± 1
NC1=CC(CO)N1>>NC1=NC(CO)C1,-14 ± 1
CC1SNC1=N.SCN1CCO1>>C/C=[S+]\NC=N.[S-]CN1CCO1,+45 ± 2
C=C=NC(=C)/N=C(/F)N=O>>C=C=[N+]=C1CN([O-])C(F)=N1,-21 ± 2
C=C=NC(=C)/N=C(/F)N=O>>C=C=NC(F)(CC#N)N=O,-22 ± 2
C=C=NC(=C)/N=C(/F)N=O>>C=C1CC(/N=C(/F)N=O)=N1,-5 ± 2
C=C=NC(=C)/N=C(/F)N=O>>C#C/N=C(C)/N=C(/F)N=O,+4 ± 2
COC(C)(O)Cl.O/N=C(/Cl)N=S>>COC(C)(Cl)OS/N=C(/Cl)NO,-21 ± 2
COC(C)(O)Cl.O/N=C(/Cl)N=S>>COC(C)(Cl)OSN/C(Cl)=N\O,-26 ± 2
CC(C)=NSN.O=C1N2CC12Br>>CC(C)=[N+](SN)C1(Br)CN=C1[O-],-21 ± 1
CC(C)=NSN.O=C1N2CC12Br>>CC(C)=N[S+](N)CC1(Br)N=C1[O-],-8 ± 1